Computed barriers and reaction energies (electronic energies, gas phase; reactants and products apart; ±0.02 eV)

reactant: C1=NSC(=[C:2]=C[OH:1])C1
product: C1=NS/C(=[CH:2]\C=[O:1])C1
bonds: broken O1-H3; formed C2-H3
reaction energy: -1.10 eV
barrier: 1.85 eV

reactant: C1=NSC(=[C:2]=C[OH:1])C1
product: C1=NS/C(=[CH:2]/C=[O:1])C1
bonds: broken O1-H3; formed C2-H3
reaction energy: -1.19 eV
barrier: 1.89 eV

reactant: C(=C[OH:1])=[C:2]1CC=N[S:3]1
product: C(C=[O:1])#[C:2]C/C=N\[SH:3]
bonds: broken O1-H4, C2-S3; formed S3-H4
reaction energy: 0.77 eV
barrier: 2.13 eV

reactant: C(=C1SN=C[CH2:3]1)=[CH:2][OH:1]
product: C(c1snc[cH:3]1)#[CH:2].[OH2:1]
bonds: broken O1-C2, C3-H4; formed O1-H4
reaction energy: -0.36 eV
barrier: 2.37 eV

reactant: OC=C=C1[CH2:1]C=N[S:2]1
product: OC=C=C1[CH:1]=C[N-][SH+:2]1
bonds: broken C1-H3; formed S2-H3
reaction energy: 1.70 eV
barrier: 2.48 eV

reactant: C(=C[OH:1])=[C:2]1CC=[N:3][S:4]1
product: C(C=[O:1])#[C:2]C/C=[NH+:3]\[S-:4]
bonds: broken O1-H5, C2-S4; formed N3-H5
reaction energy: 0.96 eV
barrier: 2.84 eV

---

reactant: C1=[C:3]2CCP2[CH2:4]1.NC(N)(S)[CH:2]=[CH2:1]
product: NC(N)(S)[C@@H:2]([CH3:1])[C@@:3]12C=[CH:4]P1CC2
bonds: broken C4-H5; formed C1-H5, C2-C3
reaction energy: -2.25 eV
barrier: 1.40 eV